Computed reactions, easiest found (electronic energies, gas phase; products apart; closed-shell steps only; from a machine-learned potential)

reactant: C#CC(C)(C)N(C)C
product: CC1(C)[C-]=C[N+]1(C)C
reaction energy: 201 ± 2 kJ/mol
barrier: 239 ± 2 kJ/mol

reactant: C#CC(C)(C)N(C)C
product: C#CC(=C)C.CNC
reaction energy: 74 ± 2 kJ/mol
barrier: 279 ± 2 kJ/mol

reactant: C#CC(C)(C)N(C)C
product: CC=C=C(C)N(C)C
reaction energy: -22 ± 2 kJ/mol
barrier: 305 ± 9 kJ/mol